Lowest calculated barriers found (gas phase, no zero-point energy; products apart; closed-shell steps only; ±0.02 eV)

From CC(C)CS(=O)(=O)Cl

| product | barrier (eV) | reaction energy (eV) |
|---|---|---|
| CC(C)C=S(=O)=O.Cl | 2.42 | 1.61 |
| CC(C)C=S(=O)(O)Cl | 2.93 | 1.90 |
| CC1CS(=O)(O)(Cl)C1 | 3.66 | 2.37 |
| C=CC.C=S(=O)(O)Cl | 3.80 | 3.12 |
| CC(C)S(=O)(=O)CCl | 3.93 | 0.25 |